Computed reactions and their energies (gas phase, electronic energies; products apart; ±0.02 eV)

reaction, reaction energy (eV)
NCC(CN)N=O -> C=N.NC/C=N/O | 0.35
NCC(CN)N=O -> NCC(C=[NH2+])N[O-] | 0.82
NCC(CN)N=O -> NCC(CN)=NO | -0.79